Computed reactions, easiest found (electronic energies, gas phase; reactants and products apart; closed-shell steps only; from a machine-learned potential)

product, barrier, reaction energy (kJ/mol)

# C/C(=C\N)CCCl
C=C/C(C)=C/N.Cl	238 ± 2	58 ± 2  (loss of hydrogen chloride)
CC(C=N)CCCl	295 ± 2	-2 ± 2  ([1,3] hydrogen shift)

# C=CC/C(=C1/CN1)C(C)CC
C=CC/C(=[C-]\[NH+]=C)C(C)CC	217 ± 3	122 ± 3  (ring opening)
C=CCC(=C=NC)C(C)CC	241 ± 3	-52 ± 3
C=CC[C@]1([C@H](C)CC)[C@H]2CN21	286 ± 3	30 ± 3
CC[C@H](C)[C@]12C[C@H]1C[C@]21CN1	303 ± 9	4 ± 3

# C=NC(=C\CN)/C(C)=C/N
C/C(=C\N)C1=NCNCC1	179 ± 3	-88 ± 3

# NC1=CC(N)O1.O=C=C1OCO1
N=C1O[C@H](N)[C@H]1C(O)=C1OCO1	-15 ± 4	-248 ± 4  (addition)